Isomers by computed energy, kcal/mol (electronic energies, gas phase; best shapes found; machine-learned potential, ±0.6 kcal/mol)

| isomer | energy |
|---|---|
| C=C1C[C@@H]2C[C@@H](C)[C@@]1(O)C2 | 0.0 |
| C=C(C)[C@]1(O)C=CC[C@H]1C | 12.0 |
| C=C(C)C(=O)/C=C\CCC | 14.8 |

| isomer | energy |
|---|---|
| CCOC1(C(C)C)CS1 | 0.0 |
| CCO/C(=C/S)C(C)C | 0.8 |
| CCOCC(=S)C(C)C | 3.3 |
| CCOC(CS)=C(C)C | 4.1 |
| CCOC(C=S)C(C)C | 5.0 |
| [CH2-]/[S+]=C(/OCC)C(C)C | 41.4 |

| isomer | energy |
|---|---|
| C/C=C1\SC1Cl | 0.0 |
| ClC1SC12CC2 | 8.0 |
| SC1C/C1=C/Cl | 13.0 |
| SC(Cl)C1=CC1 | 29.7 |

| isomer | energy |
|---|---|
| CC(=O)SCC#CC=C=S | 0.0 |
| CC(=O)SC=C=C=CC=S | 0.4 |
| C=C=C(C=C=S)OC(C)=S | 15.4 |
| [C]1C=C=C2CSC(C2)OS1 | 31.5 |